Reactions found by calculation (gas phase, no zero-point energy; relative to the pair in contact; products in contact; ±2 kJ/mol)

C1CC(C[SH:1])C1.N#[C-:2] → C1CC(C[S-:1])C1.N#[CH:2] (hydrogen transfer between molecules): broken S1-H3; formed H3-C2; barrier 4 kJ/mol   ΔE -18 kJ/mol

C1CC([CH2:1][SH:2])C1.N#[C-:3] → N#[C:3][CH2:1]C1CCC1.[SH-:2] (substitution at carbon): broken C1-S2; formed C1-C3; barrier 144 kJ/mol   ΔE -52 kJ/mol

C(C1C[CH2:2][CH2:3]1)[SH:1].N#[C-:4] → N#[C:4][CH2:2]CC(C[S-:1])[CH3:3] (two become one): broken S1-H5, C2-C3; formed C2-C4, C3-H5; barrier 229 kJ/mol   ΔE -122 kJ/mol